[4+2] cycloaddition, calculated (electronic energies, gas phase; relative to separate molecules; ±4 kJ/mol)

(barrier, reaction energy; kJ/mol)
C=CC=C=C=N.N=C(F)C1=CC1 | N=C=C1C=CC[C@@]2(C(=N)F)C[C@@H]12 | 32 | -366
C/C=C(/Br)C=O.C=CC(=N)N | C[C@@H]1CC=C(N)N[C@]1(Br)C=O | 88 | -150
C=CC(Br)=C=S.OC/C=C\Br | OC[C@@H]1CC=C(Br)C(=S)[C@@H]1Br | 100 | -234
C=Nc1onnc1F.S=c1occn1Cl | F[C@@]12N=NOC1=NC[C@@H]1[C@H]2OC(=S)N1Cl | 104 | -117
C#CC(O)(Cl)Cl.C/C=C1/CC1=N | CC1C(C(O)(Cl)Cl)=CNC2=C1C2 | 129 | -202
C=C=C=CON.C=CCNNC | CNNC[C@@H]1CC#C[C@H](ON)C1 | 130 | -39